Isomers by computed energy, kJ/mol (gas phase, no zero-point energy; best shapes found; machine-learned potential)

C=C1C[C@H](Cl)[C@H]1CO  0
OC[C@]12C[C@H]1C[C@@H]2Cl  30 ± 2
C#C[C@H](CO)[C@H](C)Cl  33 ± 2
OC[C@@H]1[C@@H](Cl)[C@@H]2C[C@@H]21  39 ± 2
Cl[C@H]1C[C@H]2COC[C@@H]21  56 ± 2

---

C#CC(SC)P(CC)N=O  0
C#CC(N=O)(PCC)SC  22 ± 9
C#CC1(SC)[NH+]([O-])P1CC  64 ± 9

---

CC1CCB(O)/C1=C(/N)NO  0
C/C=C(\B(O)CC)C(=N)NO  43 ± 3
CCB(O)C1=C(NO)NC1C  119 ± 3
CCB1OC1(CC)C(=N)NO  161 ± 3

---

C[C@H]1N=N[C@@H](S)CO1  0
C=C/N=N\C(S)CO  69 ± 2
C[C@H]1N=[NH+][C@@H]([S-])CO1  80 ± 2

---

C/N=C(F)/C=C\CO  0
C=NC(F)/C=C\CO  42 ± 2
CN1[C@H](F)[C@H]1/C=C\O  96 ± 2
CN1OCC=CC1F  126 ± 2
C[NH+]1OC=C[CH-]C1F  345 ± 2

---

C=CC(COC=O)C(C)=O  0
C=CCCOC(=O)C(C)=O  8 ± 2
C=C/C=C\OC(O)C(C)=O  74 ± 2
C=C1O[C@H]2CCO[C@@H]1OC2  76 ± 2
CC(=O)C1OCC=CCO1  78 ± 2
CC(O)=C1OCC=CCO1  113 ± 2

---

C=C(CNO)C(C)=O  0
CC(=O)/C=C/CNO  10 ± 2
CC1(O)C=C1NCO  20 ± 2
CC1(O)C=C1CNO  177 ± 2

---

c1cc(C2CC[OH+]C2)ccn1  0
[OH+]=CCCCc1ccncc1  11 ± 3
OCCC[CH+]c1ccncc1  54 ± 3
OCCC[N+]1=CC2C=C2C=C1  181 ± 3

---

CCCC1=CCNC(C)C1=O  0
CCC[C@H]1C=CN[C@H](C)C1=O  5 ± 3
CCCC1=C(O)C(C)NC=C1  24 ± 3
CCCC1=CC(C)NC=C1O  49 ± 3
C=C/C(O)=C(\CC=N)CCC  101 ± 3
CCCC(=C=O)/C=C\NCC  102 ± 3

---

ClCCCC1CCOC1  0
C=CC(C)(O)CCCCl  18 ± 3
C=CC(CO)CCCCl  32 ± 3
C[C@H]1OC[C@@H]1CCCCl  59 ± 3